Calculated reactions, lowest barriers found (gas phase, electronic energies)

reaction, barrier, reaction energy (kJ/mol)
C/C(F)=C1\N=CC1[SiH3]>>CC(F)=C=N/C=C\[SiH3],172 ± 2,40 ± 2
C/C(F)=C1\N=CC1[SiH3]>>C[C@@H](F)C1=N[C@H]2[SiH2][C@@H]12,259 ± 9,52 ± 2
C/C(F)=C1\N=CC1[SiH3]>>CC(F)([SiH3])C1=NC=C1,265 ± 2,159 ± 2
C/C(F)=C1\N=CC1[SiH3]>>C=C(F)C1=NCC1[SiH3],321 ± 2,-2 ± 2
C/C(F)=C1\N=CC1[SiH3]>>F[C@@H]1C[C@@]12N=C[C@H]2[SiH3],331 ± 2,59 ± 2